Lowest calculated barriers found (electronic energies, gas phase; products apart)

C[C@@]12CS[C@]1(S)N2
  CC1(N)CSC1=S   ΔE = -27.6 ± 0.5 kcal/mol   barrier 33.1 ± 0.5 kcal/mol
  C=C(C)NC(=S)S   ΔE = -24.8 ± 0.5 kcal/mol   barrier 37.6 ± 2.1 kcal/mol
  CC1(CS)N=C1S   ΔE = +2.7 ± 0.5 kcal/mol   barrier 41.6 ± 0.5 kcal/mol
  CC1(CS)NC1=S   ΔE = -1.7 ± 0.5 kcal/mol   barrier 46.3 ± 0.6 kcal/mol
  CC1CSC(=S)N1   ΔE = -45.4 ± 0.5 kcal/mol   barrier 53.0 ± 0.5 kcal/mol
  C=C1CSC1(N)S   ΔE = -12.6 ± 0.5 kcal/mol   barrier 66.5 ± 0.5 kcal/mol

* * *

C=C(C=S)N(F)NCF
  C=C(C=S)/N=N/CF.F   ΔE = -26.6 ± 0.6 kcal/mol   barrier 21.2 ± 0.7 kcal/mol  (loss of hydrogen fluoride)
  C=C(/N=[NH+]/CF)C(F)[S-]   ΔE = -1.4 ± 2.1 kcal/mol   barrier 22.6 ± 0.6 kcal/mol  ([1,3] shift of a group)
  FCN/N=C(/C=S)CF   ΔE = -47.9 ± 0.7 kcal/mol   barrier 28.9 ± 0.7 kcal/mol  ([1,3] shift of a group)
  C=NN(F)C(=C)C=S.F   ΔE = +11.7 ± 0.6 kcal/mol   barrier 58.0 ± 0.6 kcal/mol  (loss of hydrogen fluoride)
  CC(=C\[S-])/[N+](F)=N/CF   ΔE = +9.2 ± 0.6 kcal/mol   barrier 58.1 ± 0.7 kcal/mol  ([1,4] hydrogen shift)